Isomers, calculated energies in kcal/mol (gas phase, no zero-point energy; best shapes found; ±0.6 kcal/mol)

| isomer | energy |
|---|---|
| FC1C/C(=C/Br)CN1 | 0.0 |
| FN1CC/C(=C/Br)C1 | 47.4 |
| C=C(CBr)C/C=N/F | 49.7 |

---

| isomer | energy |
|---|---|
| C=C1COS(=O)(=O)O1 | 0.0 |
| C#CCOS(=O)(=O)O | 21.8 |
| C=C=COS(=O)(=O)O | 22.9 |
| O=S(=O)(O)OC1=CC1 | 43.8 |